Easiest reactions found, calculated (gas phase, no zero-point energy; products apart)

{"reactant": "CC(C)=C(C=N)[SiH2]CCl", "reactions_kcal_mol": [{"product": "C=C(C)/C(=C\\N)[SiH2]CCl", "reaction_energy": 0.4, "barrier": 30.6, "error": 0.6, "type": "[1,5] hydrogen shift"}, {"product": "CC1(C)NC=C1[SiH2]CCl", "reaction_energy": 14.2, "barrier": 44.8, "error": 0.6, "type": "ring closure (ring of 4)"}, {"product": "CC1CNC=C1[SiH2]CCl", "reaction_energy": -7.0, "barrier": 68.3, "error": 2.1}]}


{"reactant": "CC#CCNC(=O)CN", "reactions_kcal_mol": [{"product": "C=C=C(C)OC(=N)CN", "reaction_energy": 20.5, "barrier": 54.7, "error": 0.6, "type": "[3,3] sigmatropic shift"}, {"product": "C=C=C=C.NCC(N)=O", "reaction_energy": 28.9, "barrier": 77.6, "error": 0.7}, {"product": "C/C=C1\\CN1C(=O)CN", "reaction_energy": 16.3, "barrier": 79.6, "error": 0.7}]}